Calculated relative energies of isomers, kJ/mol (gas phase, no zero-point energy; best shapes found; machine-learned potential)

isomer,energy
C=C(C1CO1)[N+](=O)[O-],0
C=C(ON=O)C1CO1,4 ± 2
C=C1C([O-])CO[N+]1=O,172 ± 9
C=C1C(C[O-])O[N+]1=O,244 ± 9

---

isomer,energy
C=C(N=O)C(C)(O)C=O,0
C[C@]1(O)C2=NO[C@@H]1OC2,163 ± 3
C[C@]1(O)C2=NO[C@H]1OC2,166 ± 3